Computed activation energies (gas phase, electronic energies; ±3 kJ/mol)

reaction, barrier (kJ/mol)
C=C(C)/C(Cl)=C\COCO>>C=C(C)/C(Cl)=C\CO.C=O  202